Calculated reaction path (gas phase, electronic energies; machine-learned potential, ±0.6 kcal/mol)

O/N=C1/CN2CC2O1 → [O-]/N=C(\O)C[N+]1=CC1

Reactant (Å):
O 2.29 1.67 1.15
N 1.04 1.21 1.56
C 0.30 0.77 0.63
C -1.08 0.20 0.78
N -1.33 -0.48 -0.50
C -0.30 -1.50 -0.81
C -0.21 -0.13 -1.35
O 0.69 0.73 -0.68
H 2.35 1.53 0.20
H -1.16 -0.47 1.62
H -1.82 1.00 0.89
H -0.66 -2.31 -1.43
H 0.41 -1.76 -0.03
H -0.37 0.16 -2.37

Transition state (Å), 62 kcal/mol above it:
O 2.25 0.75 1.21
N 1.04 0.44 1.61
C 0.19 0.94 0.70
C -1.19 0.50 0.65
N -1.12 -0.59 -0.43
C 0.07 -1.47 -0.69
C -0.53 -0.48 -1.57
O 0.74 1.45 -0.38
H 1.77 1.29 0.05
H -1.53 0.05 1.57
H -1.89 1.23 0.26
H -0.17 -2.52 -0.78
H 0.98 -1.20 -0.18
H -0.45 0.24 -2.37

Product (Å), at 60 kcal/mol:
O 2.26 0.70 1.41
N 1.04 0.40 1.66
C 0.22 0.91 0.73
C -1.16 0.51 0.65
N -1.14 -0.60 -0.44
C 0.05 -1.48 -0.72
C -0.58 -0.53 -1.61
O 0.76 1.48 -0.35
H 1.73 1.43 -0.09
H -1.51 0.06 1.57
H -1.84 1.26 0.25
H -0.16 -2.54 -0.77
H 0.97 -1.19 -0.22
H -0.48 0.20 -2.40

Bond lengths, start to saddle to product (Å; atoms in order): O1–H9 0.97, 1.37, 1.75; C7–O8 1.41, 2.61, 2.72; O8–H9 2.04, 1.13, 1.00


C=NC(=C)N=C → C=NC1=NCC1 (ring closure (ring of 4))

Reactant (Å):
C -1.52 1.38 -0.76
N -1.41 0.59 0.23
C -0.15 0.00 0.48
C -0.00 -0.77 1.57
N 0.92 0.33 -0.38
C 1.60 -0.62 -0.86
H -2.49 1.82 -0.95
H -0.69 1.64 -1.42
H 0.96 -1.20 1.82
H -0.84 -0.93 2.22
H 2.46 -0.40 -1.49
H 1.36 -1.67 -0.67

Transition state (Å), 37 kcal/mol above it:
C -1.69 1.48 -0.72
N -1.40 0.77 0.30
C -0.13 0.16 0.27
C 0.31 -0.79 1.23
N 0.83 0.37 -0.62
C 1.49 -0.82 -0.51
H -2.63 2.01 -0.73
H -1.01 1.58 -1.57
H 1.24 -0.58 1.72
H -0.38 -1.42 1.78
H 2.57 -0.84 -0.57
H 0.98 -1.73 -0.78

Product (Å), at 0 kcal/mol:
C -1.80 1.52 -0.58
N -1.09 1.18 0.42
C -0.05 0.31 0.15
C 0.46 -0.88 0.91
N 0.81 0.35 -0.81
C 1.48 -0.87 -0.25
H -2.60 2.24 -0.44
H -1.63 1.12 -1.58
H 0.86 -0.66 1.90
H -0.21 -1.74 0.97
H 2.52 -0.68 0.04
H 1.43 -1.71 -0.93

Bond lengths, start to saddle to product (Å; atoms in order): C4–C6 2.91, 2.10, 1.55


O=C=C=C1N=C(S)CO1 → O=C=C=C1NC(=S)CO1 ([1,3] hydrogen shift)

Reactant (Å):
O -1.78 -2.66 2.78
C -1.32 -2.27 1.78
C -0.86 -2.02 0.59
C -0.31 -0.91 0.08
N -0.08 0.31 0.75
C 0.46 1.09 -0.11
S 0.95 2.72 0.18
C 0.64 0.43 -1.45
O 0.11 -0.86 -1.21
H 0.55 2.70 1.46
H 1.69 0.35 -1.74
H 0.08 0.93 -2.24

Transition state (Å), 33 kcal/mol above it:
O -1.84 -2.38 2.74
C -1.27 -2.06 1.78
C -0.63 -1.89 0.66
C -0.13 -0.81 0.06
N -0.14 0.52 0.48
C 0.46 1.28 -0.41
S 0.45 2.88 0.10
C 0.93 0.43 -1.54
O 0.50 -0.87 -1.14
H -0.29 1.72 1.12
H 0.46 0.70 -2.48
H 2.01 0.45 -1.64

Product (Å), at -11 kcal/mol:
O -1.83 -2.39 2.72
C -1.26 -2.04 1.77
C -0.62 -1.82 0.67
C -0.12 -0.75 0.06
N -0.14 0.57 0.48
C 0.47 1.43 -0.38
S 0.65 3.03 -0.24
C 0.93 0.53 -1.50
O 0.51 -0.79 -1.12
H -0.56 0.86 1.35
H 0.46 0.80 -2.45
H 2.01 0.55 -1.61

Bond lengths, start to saddle to product (Å; atoms in order): S7–H10 1.34, 1.71, 2.95; N5–H10 2.58, 1.36, 1.01